Isomers, calculated energies in kcal/mol (gas phase, electronic energies; best shapes found; ±0.6 kcal/mol)

| isomer | energy |
|---|---|
| C=C1C[C@@H](C)[C@H](C#N)O1 | 0.0 |
| C=C(C#N)CC(C)C=O | 0.5 |
| CC1C=C=NCC(=O)C1 | 23.7 |
| CC1=[O+][C-](C#N)C(C)C1 | 38.1 |
| C=CCC(=C)OC=C=N | 51.7 |

| isomer | energy |
|---|---|
| C[C@@]1(O)C[C@@H](CC(=O)O)C=CO1 | 0.0 |
| CC(=O)CC(CC=O)CC(=O)O | 0.2 |
| CC(=O)CC(C)CC(=O)OC=O | 1.5 |
| CC(=O)C[C@@H]1C=C(O)O[C@@H](O)C1 | 16.4 |
| C[C@@]1(O)C[C@H](CC=O)C=C(O)O1 | 19.2 |